[1,2] hydrogen shift: 12 computed examples (electronic energies, gas phase; closed-shell steps only; machine-learned potential, ±0.6 kcal/mol)

barrier, reaction energy in kcal/mol
S=C1[SiH2]CN2C[SiH]12>>[S-]C1=[Si]2C[NH+]2C[SiH2]1  35  -1
CC[C@@](O)(/C=N\S)[C@@H](N)F>>CC[C@@](O)(/C=[NH+]\[S-])[C@@H](N)F  48  1
CC/[N+](=C1/[BH2-]O1)C(C)Cl>>CCN([C@@H]1BO1)[C@@H](C)Cl  55  -1
C=C1CSC=CO1>>C=C1CS[C]CO1  62  45
CC/N=C(/Cl)C(=O)Cl>>C/C=[NH+]/C(Cl)=C(\[O-])Cl  62  10
CC1=C(O)C(S)=NCC1>>CC1=C(O)C(S)=[NH+][CH-]C1  68  25
CC1=CN(C)BC1=S>>CC1[C]N(C)BC1=S  69  49
NC#C/N=N/C1=CCCC1>>N=CC#[N+][N-]C1=CCCC1  72  -3
CN(C(=O)C=O)C1CO1>>CN(C(=O)C=O)C1[CH-][OH+]1  75  64
C=NOC(C)C(=O)F>>[CH]NOC(C)C(=O)F  80  42
CN1N=CC2=C1C2>>CN1[NH+]=[C-]C2=C1C2  83  48
COCCO/C=[S+]/C>>COCC[OH+][C]SC  92  60